Isomers, calculated energies in kcal/mol (gas phase, no zero-point energy; best shapes found; from a machine-learned potential, ±0.4 kcal/mol)

C=C/C=C(/C=O)C(=C)C < CC#CC(C=O)=C(C)C < C=C(C)C(=C=CC)C=O < C=C(C)/C(C#CC)=C/O < C=CC1=C(C=O)C1(C)C
0.0, 10.2, 12.2, 14.1, 31.1

---

CCC1OC(C)=NC1=N < CCCN=C=NC(C)=O < CCCO/C(C)=N\C#N < C=C(NC#N)OCCC
0.0, 13.4, 17.5, 30.2